Lowest calculated barriers found (electronic energies, gas phase; products apart; closed-shell steps only; from a machine-learned potential, ±0.7 kcal/mol)

**C=C=C1C[C@H](N)N=C[C@@H]1C**
  C=CC(=C)C(C)/C=N\C=N   barrier 48.5 kcal/mol; ΔE = 2.2 kcal/mol
  C=C=C(CC=N)C(C)C=N   barrier 60.3 kcal/mol; ΔE = 14.4 kcal/mol
  C=C/C=N\C(N)CC#CC   barrier 61.2 kcal/mol; ΔE = 19.8 kcal/mol
  C=C=C1C=CN=CC1C.N   barrier 65.8 kcal/mol; ΔE = 13.3 kcal/mol
  N[C@H]1CC2=CCC[C@H]2C=N1   barrier 109.5 kcal/mol; ΔE = -26.4 kcal/mol

---

**CN[C@H](C)N(C)[C@@H](C)[C@@H](C)N**
  C=CNC.CN[C@@H](C)[C@@H](C)N   barrier 66.2 kcal/mol; ΔE = 13.5 kcal/mol
  C/C=C(/C)N(C)C(C)NC.N   barrier 72.3 kcal/mol; ΔE = 12.0 kcal/mol